Isomers, calculated energies in kcal/mol (electronic energies, gas phase; best shapes found; ±0.6 kcal/mol)

isomer,energy
NCC1CC(=O)N1,0.0
NC1C=C(O)NC1,7.4
NCC(N)C=C=O,15.9
NCC1C=C(O)N1,31.3
NCC([NH3+])C#C[O-],53.2

isomer,energy
C1O[SiH2]CS1,0.0
C1OCS[SiH2]1,19.6
[SiH3]COC=S,45.0
[SiH2]=COCS,78.1
C1[OH+]CS[SiH-]1,78.3

isomer,energy
CC(=O)NC(N)C(=O)O,0.0
C/C(O)=N/C(N)C(=O)O,9.1
CC1=NC(N)C(O)(O)O1,11.9
CC(=O)NC(N)=C(O)O,16.3
C=C(O)NC(N)C(=O)O,22.4
C=C1NC(N)C(O)(O)O1,27.3
C/C([O-])=N/C([NH3+])C(=O)O,39.1

isomer,energy
C[C@@H]1CCN2C[C@]1(F)CN2,0.0
C[C@@H]1[C@@H](C)[C@@]2(F)CNN[C@@H]12,11.9
C=CC(C)C1(F)CNNC1,14.6
CC1(C2(F)CNNC2)CC1,19.4